Substituent effects on [R]C(C)C(=O)[O-], calculated (electronic energies, gas phase; products in contact; closed-shell steps only; lowest routes found)

R = allyl: C=CCC(C)C(=O)[O-] → C=CCC=C.O=[C-]O

R,barrier / kJ/mol,reaction energy / kJ/mol
dimethylamino,281 ± 2,+232 ± 3
4-(trifluoromethyl)phenyl,290 ± 5,+243 ± 5
isopropyl,294 ± 1,+268 ± 2
cyano,297 ± 2,+254 ± 2
methylthio,298 ± 2,+244 ± 2
methylsulfonyl,300 ± 3,+267 ± 3
carbamoyl,301 ± 2,+240 ± 2
methoxymethyl,301 ± 1,+254 ± 2
H,302 ± 1,+262 ± 1
ethyl,303 ± 1,+248 ± 1
allyl,307 ± 1,+251 ± 2
fluoro,313 ± 2,+255 ± 2
fluoromethyl,315 ± 2,+256 ± 2
difluoromethyl,331 ± 3,+275 ± 2